Calculated relative energies of isomers, eV (gas phase, no zero-point energy; best shapes found)

isomer,energy
CC1(CO)CCCOC1,0.00
CCCC(C)(C=O)CO,0.04 ± 0.02
CC(C)(CO)CCC=O,0.04 ± 0.02
CC1(O)CCCOCC1,0.04 ± 0.02
C=CCC(C)(CO)CO,0.55 ± 0.02

isomer,energy
CC/C(N)=C(/CC)C(C)=O,0.00
CCO/C(C)=C/C(=N)CC,0.93 ± 0.03
CCOC(C)=C=C(N)CC,1.56 ± 0.03
CC#CC(N)(CC)OCC,1.68 ± 0.03

isomer,energy
C=C/C(=C/C(C)C)OC,0.00
COC1=CCC1C(C)C,0.17 ± 0.02
C=C[C-](CC(C)C)[O+]=C,1.75 ± 0.09

isomer,energy
C=C1C=CC(Cl)=C1S,0.00
CC1=CC=C(Cl)C1=S,0.03 ± 0.09
CC1=C=CC(Cl)=C1S,2.94 ± 0.09